Lowest calculated barriers found (gas phase, electronic energies; reactants and products apart; closed-shell steps only; machine-learned potential)

C/C=C1/CNCS/C1=C/F
→ C=NCC(=C/C)/C(S)=C\F: barrier 39.5 ± 0.7 kcal/mol, reaction energy 13.7 ± 0.7 kcal/mol
→ C=NC/C(=C/C)C(=S)CF: barrier 46.3 ± 0.7 kcal/mol, reaction energy 11.9 ± 0.7 kcal/mol
→ C=C(CC)/C(=C\F)SC=N: barrier 60.4 ± 0.8 kcal/mol, reaction energy 4.0 ± 0.7 kcal/mol
→ F/C=C1/SCNCC12CC2: barrier 69.9 ± 2.1 kcal/mol, reaction energy 4.1 ± 0.7 kcal/mol
→ C=CC(=C=CF)CNCS: barrier 71.1 ± 0.7 kcal/mol, reaction energy 32.0 ± 0.7 kcal/mol
→ CCC12CN1CS/C2=C/F: barrier 79.2 ± 0.7 kcal/mol, reaction energy 5.1 ± 0.7 kcal/mol
C=CNC(C)=C=O
→ CC1=C([O-])CC=[NH+]1: barrier 14.5 ± 0.5 kcal/mol, reaction energy -10.3 ± 0.5 kcal/mol  (ring closure (ring of 5))
→ C/C=N/C(C)=C=O: barrier 61.7 ± 0.5 kcal/mol, reaction energy -8.9 ± 0.5 kcal/mol  ([1,3] hydrogen shift)
→ CC1=NCCC1=O: barrier 67.1 ± 0.5 kcal/mol, reaction energy -36.3 ± 0.5 kcal/mol
→ C=C/N=C/C.[C-]#[O+]: barrier 68.0 ± 0.5 kcal/mol, reaction energy -10.3 ± 0.5 kcal/mol  (loss of carbon monoxide)
CC(=O)NC(O)C(=O)CS
→ C[C@@]1(O)N[C@@H](O)/C(=C\S)O1: barrier 49.5 ± 0.7 kcal/mol, reaction energy 18.3 ± 0.7 kcal/mol
→ CC(=O)/N=C/C(=O)CS.O: barrier 67.9 ± 0.7 kcal/mol, reaction energy 26.2 ± 0.7 kcal/mol  (loss of water)
→ C.O=C=NC(O)C(=O)CS: barrier 90.4 ± 0.7 kcal/mol, reaction energy 19.4 ± 0.7 kcal/mol  (loss of methane)
C=C1[C@@H](C)C[C@@]1(N)CCC
→ C=CC(C)CC(=N)CCC: barrier 71.7 ± 2.1 kcal/mol, reaction energy -9.0 ± 0.7 kcal/mol
→ C=C1C(=N)CC1C.CCC: barrier 103.2 ± 0.7 kcal/mol, reaction energy 16.0 ± 0.7 kcal/mol
C#CCC(O)C(C)=O
→ C=C=C.CC(=O)C=O: barrier 45.1 ± 0.3 kcal/mol, reaction energy 20.2 ± 0.3 kcal/mol
→ C=C=CO/C(C)=C/O: barrier 55.5 ± 0.3 kcal/mol, reaction energy 26.9 ± 0.3 kcal/mol  ([3,3] sigmatropic shift)
→ C#CCC(O)C(=C)O: barrier 71.0 ± 0.3 kcal/mol, reaction energy 11.4 ± 0.3 kcal/mol  ([1,3] hydrogen shift)
→ C#CC/C(O)=C(/C)O: barrier 74.3 ± 0.3 kcal/mol, reaction energy 12.3 ± 0.3 kcal/mol  ([1,3] hydrogen shift)
→ C=C1CC(C(C)=O)O1: barrier 78.5 ± 0.5 kcal/mol, reaction energy -5.6 ± 0.3 kcal/mol
→ C[C@@]1(O)C=C=C[C@@H]1O: barrier 79.5 ± 0.3 kcal/mol, reaction energy 41.9 ± 0.3 kcal/mol
→ C#CCC=O.CC=O: barrier 102.7 ± 0.3 kcal/mol, reaction energy 22.8 ± 0.3 kcal/mol  (loss of acetaldehyde)
C[Si](C)(C)C(O)C(=O)CC(F)F
→ C[Si](C)(C)O/C(=C\O)CC(F)F: barrier 43.4 ± 0.9 kcal/mol, reaction energy -16.3 ± 0.8 kcal/mol  ([1,3] shift of a group)
→ C[Si](C)(C)/C(O)=C(\O)CC(F)F: barrier 65.1 ± 0.9 kcal/mol, reaction energy 9.6 ± 0.8 kcal/mol  ([1,3] hydrogen shift)
→ C[Si](C)(C)C(O)/C(O)=C/C(F)F: barrier 70.1 ± 0.8 kcal/mol, reaction energy 14.0 ± 0.8 kcal/mol  ([1,3] hydrogen shift)
→ CC(F)F.C[Si](C)(C)C(O)=C=O: barrier 92.1 ± 0.8 kcal/mol, reaction energy 33.8 ± 0.8 kcal/mol
→ C=[Si](C)C.O=C(CO)CC(F)F: barrier 92.5 ± 0.9 kcal/mol, reaction energy 53.9 ± 0.8 kcal/mol
→ C[Si](C)(C)CO.O=C=CC(F)F: barrier 93.8 ± 0.8 kcal/mol, reaction energy 36.9 ± 0.8 kcal/mol
→ C[Si](C)(C)[C@@H](O)C(=O)[C@H](F)CF: barrier 102.4 ± 0.9 kcal/mol, reaction energy 10.3 ± 0.8 kcal/mol
C[C@@H]1NC(F)=N[C@@]1(C)F
→ Cc1nc(F)[nH]c1C.F: barrier 44.7 ± 0.6 kcal/mol, reaction energy 1.6 ± 0.6 kcal/mol  (loss of hydrogen fluoride)
→ CC1=NC(F)(F)NC1C: barrier 46.9 ± 0.6 kcal/mol, reaction energy -3.5 ± 0.6 kcal/mol  ([1,3] shift of a group)
→ C.CC1N=C(F)N=C1F: barrier 83.7 ± 0.6 kcal/mol, reaction energy 19.9 ± 0.6 kcal/mol  (loss of methane)
→ C=CC(C)(F)NC(=N)F: barrier 86.3 ± 0.6 kcal/mol, reaction energy 13.5 ± 0.6 kcal/mol
→ C[C@@H]1N=C(F)N[C@@]1(C)F: barrier 87.5 ± 0.6 kcal/mol, reaction energy -1.8 ± 0.6 kcal/mol
Br/C=C1/OCS1.CC(=O)NS
→ C/C(=N/S)OC1(CBr)OCS1: barrier 34.1 ± 0.8 kcal/mol, reaction energy -7.1 ± 0.8 kcal/mol  (addition)
→ C=C(NS)OC1(CBr)OCS1: barrier 42.6 ± 0.8 kcal/mol, reaction energy 1.5 ± 0.8 kcal/mol  (addition)
→ C/C(=N/S)O[C@@H](Br)[C@H]1OCS1: barrier 58.1 ± 0.8 kcal/mol, reaction energy -1.2 ± 0.8 kcal/mol  (addition)